Calculated reactions, lowest barriers found (gas phase, electronic energies; products apart; closed-shell steps only; machine-learned potential)

COCN(C=O)CS(C)=O
→ COCN(C=O)[CH-][S+](C)O: energy change 24.6 ± 0.7 kcal/mol   Ea = 47.8 ± 0.7 kcal/mol
→ [CH2-][S+](O)CN(C=O)COC: energy change 27.1 ± 0.7 kcal/mol   Ea = 51.9 ± 0.7 kcal/mol
→ CS(=O)CN1COCC1O: energy change 4.8 ± 0.7 kcal/mol   Ea = 89.7 ± 0.7 kcal/mol
→ CO/C=N/C=O.[CH2-][S+](C)O: energy change 40.7 ± 0.7 kcal/mol   Ea = 99.2 ± 0.7 kcal/mol

C#CCCN(C)C=O
→ C#CC=C.C/N=C/O: energy change 31.2 ± 0.6 kcal/mol   Ea = 57.3 ± 0.6 kcal/mol
→ C=C=CC=O.C=NC: energy change 33.0 ± 0.6 kcal/mol   Ea = 59.3 ± 0.6 kcal/mol
→ CN1CC=C=CC1O: energy change 35.5 ± 0.6 kcal/mol   Ea = 61.3 ± 0.6 kcal/mol
→ CN1CCC2=COC21: energy change 24.3 ± 0.6 kcal/mol   Ea = 75.2 ± 0.6 kcal/mol
→ C#CC=C.CNC=O: energy change 19.7 ± 0.6 kcal/mol   Ea = 78.2 ± 0.6 kcal/mol
→ CN1CC=C=COC1: energy change 34.2 ± 0.6 kcal/mol   Ea = 79.0 ± 0.6 kcal/mol

CC(=O)CCN(C)C=O
→ CC1=CCN(C)C(O)O1: energy change 18.7 ± 0.6 kcal/mol   Ea = 43.5 ± 0.6 kcal/mol
→ C/N=C/O.C=CC(C)=O: energy change 33.0 ± 0.6 kcal/mol   Ea = 48.9 ± 0.6 kcal/mol
→ C/C(O)=C/CN(C)C=O: energy change 5.7 ± 0.6 kcal/mol   Ea = 63.0 ± 0.6 kcal/mol
→ C=CC(C)=O.CNC=O: energy change 21.4 ± 0.6 kcal/mol   Ea = 66.9 ± 0.6 kcal/mol
→ C/N=C\O.C=CC(C)=O: energy change 36.5 ± 0.6 kcal/mol   Ea = 69.2 ± 0.7 kcal/mol
→ C=C(O)CCN(C)C=O: energy change 12.2 ± 0.6 kcal/mol   Ea = 71.5 ± 0.7 kcal/mol
→ CO/C=N/CCC(C)=O: energy change 18.0 ± 0.7 kcal/mol   Ea = 74.5 ± 0.7 kcal/mol
→ C/N=C\CC(C)=O.C=O: energy change 45.3 ± 0.6 kcal/mol   Ea = 93.0 ± 0.6 kcal/mol
→ C=NCCC(C)=O.C=O: energy change 43.5 ± 0.6 kcal/mol   Ea = 94.2 ± 0.6 kcal/mol
→ C=C=O.CCN(C)C=O: energy change 29.5 ± 0.6 kcal/mol   Ea = 95.0 ± 0.6 kcal/mol

CC(=O)NCN(C=O)CO
→ C=O.CC(=O)NC/N=C/O: energy change 31.6 ± 0.7 kcal/mol   Ea = 34.7 ± 0.7 kcal/mol
→ C=C(O)NCN(C=O)CO: energy change 26.0 ± 0.7 kcal/mol   Ea = 69.7 ± 0.7 kcal/mol
→ C.O=C=NCN(C=O)CO: energy change 19.2 ± 0.7 kcal/mol   Ea = 89.0 ± 0.7 kcal/mol

C=CCCN(C=O)CCCl
→ C=CCC/N=C/O.C=CCl: energy change 33.2 ± 0.7 kcal/mol   Ea = 63.7 ± 0.7 kcal/mol
→ ClCCN1CC=CCOC1: energy change 20.8 ± 0.7 kcal/mol   Ea = 78.5 ± 0.7 kcal/mol
→ O=CN(CCCl)CC1CC1: energy change 6.6 ± 0.7 kcal/mol   Ea = 79.0 ± 2.1 kcal/mol
→ C=CC=C.O=CNCCCl: energy change 15.6 ± 0.7 kcal/mol   Ea = 83.6 ± 0.7 kcal/mol
→ O=CN1CCCCC(Cl)C1: energy change -19.9 ± 0.7 kcal/mol   Ea = 94.2 ± 0.7 kcal/mol
→ O=C1CCCCN1CCCl: energy change -25.6 ± 0.7 kcal/mol   Ea = 101.6 ± 0.7 kcal/mol

O=CN(CB(O)O)Cc1ccc(Cl)cc1
→ C=C1C=CC(Cl)=CC1O/C=N\CB(O)O: energy change 53.8 ± 1.1 kcal/mol   Ea = 74.2 ± 1.1 kcal/mol

O=CN(CO)CC(F)(F)F
→ C=O.O/C=N/CC(F)(F)F: energy change 29.6 ± 0.7 kcal/mol   Ea = 30.7 ± 0.7 kcal/mol
→ C=O.O/C=N\CC(F)(F)F: energy change 33.8 ± 0.7 kcal/mol   Ea = 53.0 ± 0.7 kcal/mol
→ C=O.O=CNCC(F)(F)F: energy change 18.4 ± 0.7 kcal/mol   Ea = 60.5 ± 0.7 kcal/mol
→ C=NCC(F)(F)F.O=CO: energy change 18.5 ± 0.7 kcal/mol   Ea = 66.6 ± 0.7 kcal/mol
→ OC1OCN1CC(F)(F)F: energy change 27.7 ± 0.7 kcal/mol   Ea = 74.6 ± 0.7 kcal/mol
→ F.O=CN(C=C(F)F)CO: energy change 32.9 ± 0.7 kcal/mol   Ea = 78.9 ± 0.7 kcal/mol

N#CCCN(C=O)CCN
→ C=CN(C=O)CCC#N.N: energy change 12.2 ± 0.7 kcal/mol   Ea = 65.2 ± 0.7 kcal/mol
→ N=C=CCN(C=O)CCN: energy change 28.4 ± 0.7 kcal/mol   Ea = 96.0 ± 0.7 kcal/mol
→ N=C1CCN(C=O)C1CN: energy change 0.1 ± 0.7 kcal/mol   Ea = 96.7 ± 0.7 kcal/mol
→ C=N.CN(C=O)CCC#N: energy change 23.0 ± 0.7 kcal/mol   Ea = 107.4 ± 0.7 kcal/mol

CN(C=O)CCC#N
→ C/N=C/O.C=CC#N: energy change 33.4 ± 0.6 kcal/mol   Ea = 53.7 ± 0.6 kcal/mol
→ CN1CC=C=NC1O: energy change 65.3 ± 0.6 kcal/mol   Ea = 67.8 ± 0.6 kcal/mol
→ C=CC#N.CNC=O: energy change 21.9 ± 0.6 kcal/mol   Ea = 74.1 ± 0.6 kcal/mol
→ CNCCC#N.[C-]#[O+]: energy change 17.1 ± 0.6 kcal/mol   Ea = 86.2 ± 0.6 kcal/mol
→ C=NCCC#N.[C-]#[O+].[H][H]: energy change 48.4 ± 0.6 kcal/mol   Ea = 92.2 ± 0.6 kcal/mol
→ C=NCCC#N.C=O: energy change 43.2 ± 0.6 kcal/mol   Ea = 93.3 ± 0.6 kcal/mol
→ CN(C=O)CC=C=N: energy change 27.2 ± 0.6 kcal/mol   Ea = 94.0 ± 0.6 kcal/mol
→ C/N=C\CC#N.C=O: energy change 45.4 ± 0.6 kcal/mol   Ea = 95.4 ± 0.6 kcal/mol
→ CC(C#N)N(C)C=O: energy change 2.7 ± 0.6 kcal/mol   Ea = 102.9 ± 0.6 kcal/mol

CN(C=O)COc1ccccc1
→ C/N=C\Oc1ccccc1.C=O: energy change 39.7 ± 0.8 kcal/mol   Ea = 88.5 ± 0.9 kcal/mol
→ CN=C=O.COc1ccccc1: energy change 14.4 ± 0.8 kcal/mol   Ea = 90.1 ± 0.8 kcal/mol
→ CN(C=O)C1OC12C=CCC=C2: energy change 36.4 ± 0.8 kcal/mol   Ea = 94.4 ± 0.8 kcal/mol
→ C.O=C=NCOc1ccccc1: energy change 7.5 ± 0.8 kcal/mol   Ea = 99.5 ± 0.8 kcal/mol
→ CN(C=O)COC1=CC=C=CC1: energy change 77.1 ± 0.8 kcal/mol   Ea = 113.4 ± 0.9 kcal/mol

CC(C)CN(C=O)CCC#N
→ C=CC#N.CC(C)CNC=O: energy change 20.8 ± 0.8 kcal/mol   Ea = 72.6 ± 0.8 kcal/mol
→ C=C(C)C.N#CCC/N=C\O: energy change 33.2 ± 0.8 kcal/mol   Ea = 74.1 ± 0.8 kcal/mol
→ CC(C)CNCCC#N.[C-]#[O+]: energy change 16.6 ± 0.8 kcal/mol   Ea = 88.0 ± 0.8 kcal/mol
→ C[C@H]1C[C@H](O)N(CCC#N)C1: energy change 8.4 ± 0.8 kcal/mol   Ea = 89.2 ± 0.8 kcal/mol
→ CC(C)C.N#CCCN=C=O: energy change 11.2 ± 0.8 kcal/mol   Ea = 93.3 ± 0.8 kcal/mol

N#CCCN(C=O)CS
→ C=S.N#CCCNC=O: energy change 21.0 ± 0.6 kcal/mol   Ea = 50.1 ± 0.6 kcal/mol
→ C=S.N#CCC/N=C\O: energy change 36.7 ± 0.6 kcal/mol   Ea = 57.4 ± 0.6 kcal/mol
→ O=CN1CC[C]NSC1: energy change 47.7 ± 0.6 kcal/mol   Ea = 60.4 ± 0.6 kcal/mol
→ N#CCCO/C=N/CS: energy change 17.5 ± 0.6 kcal/mol   Ea = 70.5 ± 0.7 kcal/mol
→ N=C=CCN(C=O)CS: energy change 25.0 ± 0.6 kcal/mol   Ea = 92.3 ± 0.6 kcal/mol